Computed reactant, transition state and product (electronic energies, gas phase; ±0.6 kcal/mol)

CN1C(=S)BC1[SiH2]F → C[N+]1=C([SiH2]F)[BH2-]C1=S ([1,2] hydrogen shift)

Start (Å)
C -1.834 -0.541 -0.332
N -0.595 -0.414 0.390
C -0.034 -1.243 1.312
S -0.542 -2.697 1.872
B 1.127 -0.191 1.511
C 0.395 0.700 0.404
Si 1.269 1.025 -1.208
F 0.211 1.535 -2.285
H -2.607 0.085 0.116
H -2.144 -1.583 -0.279
H -1.694 -0.239 -1.369
H 2.087 -0.076 2.191
H -0.018 1.633 0.812
H 2.281 2.076 -1.019
H 1.859 -0.218 -1.725

Saddle point (Å), 25.2 kcal/mol above the start
C -1.700 -0.729 -0.480
N -0.387 -0.792 0.136
C -0.126 -1.217 1.473
S -1.022 -2.233 2.343
B 1.114 -0.158 1.517
C 0.624 0.145 0.094
Si 1.125 1.281 -1.288
F -0.147 1.919 -1.997
H -2.377 -0.116 0.119
H -2.105 -1.734 -0.549
H -1.605 -0.301 -1.474
H 2.133 -0.029 2.103
H 0.440 0.979 1.388
H 1.942 2.353 -0.713
H 1.849 0.482 -2.284

Product (Å), +10.5 kcal/mol from the start
C -1.772 -0.624 -0.503
N -0.563 -0.433 0.282
C -0.246 -0.973 1.605
S -1.240 -1.938 2.418
B 1.194 -0.181 1.529
C 0.541 0.238 0.075
Si 1.065 1.280 -1.378
F -0.042 1.305 -2.522
H -2.614 -0.223 0.054
H -1.929 -1.691 -0.643
H -1.662 -0.119 -1.456
H 2.169 -0.881 1.448
H 1.303 0.748 2.286
H 1.259 2.645 -0.879
H 2.293 0.695 -1.923

Changing bonds at start, saddle and product (Å; atoms numbered as listed): C6-H13 1.10, 1.55, 2.39; B5-H13 2.26, 1.33, 1.20